Calculated reactions and barriers (gas phase, electronic energies; products apart; closed-shell steps only; from a machine-learned potential)

CCBCN(C)C#[C:1][NH2:2] → CCBCN(C)[C][CH:1]=[NH:2] ([1,2] hydrogen shift): broken N2–H3; formed C1–H3; reaction energy +20 ± 3 kJ/mol, barrier 295 ± 3 kJ/mol

C=C1C[N:1]=C(/C=N\[OH:2])O1 → C=C1C[NH:1]/C(=C\N=[O:2])O1 ([1,5] hydrogen shift): broken O2–H3; formed N1–H3; reaction energy +52 ± 3 kJ/mol, barrier 56 ± 3 kJ/mol

C=C1CN=[C:1](/C=N\[OH:2])[O:3]1 → C=C(CN=[C:1]=CN=[O:2])[OH:3] (rearrangement): broken C1–O3, O2–H4; formed O3–H4; reaction energy +167 ± 3 kJ/mol, barrier 211 ± 3 kJ/mol

C=C1CN=C(/[CH:1]=[N:2]\O)O1 → C=C1CN=C([C:1][NH:2]O)O1 ([1,2] hydrogen shift): broken C1–H3; formed N2–H3; reaction energy +144 ± 3 kJ/mol, barrier 345 ± 3 kJ/mol

C=[C:1]1[CH2:2]N=C(/C=N\O)[O:3]1 → C=[CH:1]/[CH:2]=N\C(/C=N\O)=[O:3] (rearrangement): broken C1–O3, C2–H4; formed C1–H4; reaction energy +38 ± 3 kJ/mol, barrier 355 ± 3 kJ/mol

CC[S:1][CH2:2]/C=C\[NH2:3] → C(C=[NH:3])=[CH2:2].CC[SH:1] (fragmentation): broken S1–C2, N3–H4; formed S1–H4; reaction energy +89 ± 2 kJ/mol, barrier 158 ± 2 kJ/mol

CC[S:1][CH2:2]/[CH:3]=C\N → CC[SH:1].NC=[C:3]=[CH2:2] (fragmentation): broken S1–C2, C3–H4; formed S1–H4; reaction energy +165 ± 2 kJ/mol, barrier 274 ± 9 kJ/mol

CCSC/[CH:1]=C\[NH2:2] → CCSC[CH2:1]C=[NH:2] ([1,3] hydrogen shift): broken N2–H3; formed C1–H3; reaction energy +5 ± 2 kJ/mol, barrier 306 ± 2 kJ/mol

C[CH2:1]SC/[CH:2]=[CH:3]\N → C[C@H:1]1SC[CH2:2][C@@H:3]1N (rearrangement): broken C1–H4; formed C1–C3, C2–H4; reaction energy -63 ± 2 kJ/mol, barrier 321 ± 9 kJ/mol

N/C=C\C[S:3][CH2:2][CH3:1] → N/C=C\C[SH:3].[CH2:1]=[CH2:2] (loss of ethylene): broken C1–H4, C2–S3; formed S3–H4; reaction energy +110 ± 2 kJ/mol, barrier 328 ± 2 kJ/mol